Substituent effects on [R]C(=C)C=C[SiH3] (ring closure (ring of 4)), calculated (electronic energies, gas phase; lowest routes found; machine-learned potential)

R = dimethylphosphino: C=C(/C=C/[SiH3])P(C)C → CP(C)C1=CC([SiH3])C1

R,barrier / kcal/mol,reaction energy / kcal/mol
H,43.4 ± 0.7,11.5 ± 0.3
trifluoromethyl,45.4 ± 0.6,10.1 ± 0.6
ethynyl,45.8 ± 0.6,10.3 ± 0.5
dimethylphosphino,45.2 ± 0.6,9.6 ± 0.6
silyl,46.2 ± 0.6,10.4 ± 0.4
isopropenyl,42.4 ± 0.6,6.2 ± 0.6